[1,4] shift of a group: 6 computed examples (gas phase, electronic energies; closed-shell steps only; ±0.4 kcal/mol)

(barrier, reaction energy; kcal/mol)
CCC([O-])C(=O)CC1CC1>>C=C([O-])C(CC)OC1CC1  73.8  8.7
CC(C)CC(=O)C[O-]>>C=C([O-])COC(C)C  70.3  4.7
O=C(C[O-])CCc1ccccc1>>C=C([O-])COCc1ccccc1  66.8  9.1
CC(=O)CCC(=O)[C@@H]([O-])[C@H]1CO1>>CC(=O)CCC(=O)[C@H]1OC[C@H]1[O-]  37.5  -5.8
O=C(C[O-])CC1CC1>>C=C([O-])COC1CC1  71.9  7.2
COCC([O-])C(C)=O>>COC(C[O-])C(C)=O  52.6  5.8